Loss of methanol, calculated barrier (gas phase, no zero-point energy; closed-shell steps only)

barrier in kcal/mol
CON[C@H](NN)[C@H](O)S>>CO.N=C(NN)C(O)S  62.3 ± 0.6
OCC[C@H]1CC[C@H](O)C1>>C=C1CCC(O)C1.CO  88.5 ± 2.0
CCC(C)N(CC)OC>>CC/N=C(\C)CC.CO  60.5 ± 0.6
COC(C)(N)C1=CN1>>CC(=N)C1=CN1.CO  52.0 ± 0.6
CC([NH3+])CO>>CC=[NH2+].CO  84.5 ± 0.4
CCC1=NC[SiH2]C1OC>>CCC1=C[SiH2]C=N1.CO  69.7 ± 0.7